Addition, calculated reaction energy and barrier (electronic energies, gas phase; relative to separate molecules; closed-shell steps only; machine-learned potential)

reaction energy, barrier in kJ/mol
CB(N)S.CNC#CNO | CN/C=C(\NO)NB(C)S | -171 ± 3 | 169 ± 3
C=CC(S)C=S.N/C=C\CF | C=C/C(S)=C/SC(CN)CF | -102 ± 3 | 121 ± 3
CN(S)C#CN.S=C/C(Br)=C\Cl | CN(S)C(=C=N)C(Br)(C=S)CCl | -174 ± 4 | 113 ± 4
C/C(O)=C/NO.N/C=C(\O)PCl | C=C(O)[C@H](NO)[C@H](N)[C@@H](O)PCl | -66 ± 4 | 177 ± 4
NCC(S)CN.SC1CC=CC1 | NC[C@H](S)CN[C@H]1CC[C@H](S)C1 | -77 ± 4 | 228 ± 4
C#CSC(F)=S.C[C@H]1SS[C@H]1S | C=C(SC(F)=S)S[C@@H]1SS[C@@H]1C | -160 ± 4 | 179 ± 9
C/C(Cl)=C(\C)Br.C=C(ON)OP | C=C(Cl)[C@](C)(Br)C[C@@H](ON)OP | -98 ± 4 | 161 ± 9
C[Si](C)(C)C=O.Cc1coc(Br)c1 | C=C1C=C(Br)O[C@H]1[C@@H](O)[Si](C)(C)C | -39 ± 4 | 110 ± 4
CC(C)(F)CN.CO/C=C(/C)O | COCC(C)(O)NCC(C)(C)F | -71 ± 4 | 222 ± 4
C=CC(P)OC.CC/N=C(/C)S | C/C=N/[C@](C)(S)CC[C@H](P)OC | -91 ± 4 | 155 ± 4